Calculated reaction path (electronic energies, gas phase; ±3 kJ/mol)

C=C[C@H](OC)[C@@H](Br)C(=C)O → CO[C@H]1[C@@H](C)CC(=O)[C@@H]1Br

Start (Å)
C 1.85 1.17 -0.92
C 1.28 0.13 -0.33
C -0.19 -0.19 -0.46
O -0.79 0.48 -1.54
C -0.60 -0.19 -2.77
C -0.96 0.22 0.80
Br -2.77 -0.48 0.68
C -0.27 -0.16 2.08
C -0.50 -1.26 2.79
O 0.68 0.73 2.50
H 1.28 1.84 -1.55
H 2.91 1.37 -0.80
H 1.86 -0.54 0.30
H -0.31 -1.28 -0.58
H -1.05 0.44 -3.54
H 0.45 -0.34 -2.99
H -1.11 -1.16 -2.76
H -1.09 1.31 0.77
H 0.09 -1.45 3.68
H -1.29 -1.94 2.52
H 0.95 1.29 1.76

Saddle point (Å), 165 kJ/mol above the start
C 1.63 0.75 0.11
C 0.86 -0.41 0.01
C -0.61 -0.28 -0.45
O -0.78 0.61 -1.52
C -0.24 0.11 -2.74
C -1.42 0.27 0.74
Br -3.03 -0.75 1.06
C -0.42 0.22 1.89
C 0.16 -1.00 2.12
O 0.20 1.32 2.13
H 1.31 1.60 -0.48
H 2.70 0.64 0.23
H 1.31 -1.39 -0.01
H -0.98 -1.27 -0.72
H -0.44 0.86 -3.50
H 0.84 -0.05 -2.66
H -0.73 -0.82 -3.02
H -1.73 1.29 0.56
H 1.05 -1.05 2.73
H -0.37 -1.91 1.89
H 1.10 1.25 1.26

Product (Å), -129 kJ/mol from the start
C 1.60 0.92 -0.06
C 0.82 -0.37 0.18
C -0.65 -0.25 -0.28
O -0.84 0.40 -1.51
C -0.46 -0.41 -2.61
C -1.32 0.54 0.83
Br -3.21 0.21 1.00
C -0.55 0.17 2.10
C 0.66 -0.65 1.68
O -0.84 0.49 3.21
H 1.60 1.18 -1.11
H 2.63 0.79 0.27
H 1.31 -1.20 -0.32
H -1.09 -1.26 -0.32
H -0.70 0.15 -3.51
H 0.61 -0.62 -2.60
H -1.02 -1.35 -2.61
H -1.22 1.61 0.64
H 1.53 -0.42 2.29
H 0.39 -1.70 1.85
H 1.18 1.75 0.49

Bond lengths, start to saddle to product (Å; atoms in order): O10–H21 0.96, 1.25, 3.62; C1–H21 2.83, 1.36, 1.09; C2–C9 3.85, 2.30, 1.53